Computed reactions and their energies (electronic energies, gas phase; reactants and products apart; closed-shell steps only)

reactant: CC1OC[NH:1]C(=[O:2])C1=O
product: CC1OC[N:1]=C([OH:2])C1=O
bonds: broken N1–H3; formed O2–H3
reaction energy: 0.23 ± 0.03 eV

reactant: CC1C(=O)C(=O)[NH:3][CH2:2][O:1]1
product: CC(C(=O)C(=O)[N:3]=[CH2:2])[OH:1]
bonds: broken O1–C2, N3–H4; formed O1–H4
reaction energy: 0.71 ± 0.03 eV

reactant: C[CH:1]1C(=[O:4])C(=O)N[CH2:3][O:2]1
product: C/[CH:1]=C(\C(=O)N[CH:3]=[O:2])[OH:4]
bonds: broken C1–O2, C3–H5; formed O4–H5
reaction energy: -0.20 ± 0.03 eV

reactant: C[CH:1]1OCNC(=O)C1=[O:2]
product: C[C:1]1=C([OH:2])C(=O)NCO1
bonds: broken C1–H3; formed O2–H3
reaction energy: -0.25 ± 0.03 eV

reactant: CC1O[CH2:1][NH:2][C:3](=O)C1=O
product: CC(O[CH:1]=[NH:2])C(=O)[CH:3]=O
bonds: broken C1–H4, N2–C3; formed C3–H4
reaction energy: 0.69 ± 0.03 eV

reactant: O=[C:4]1C(=[O:3])NCO[CH:2]1[CH3:1]
product: O=[C:4]=C(NCO[CH:2]=[CH2:1])[OH:3]
bonds: broken C1–H5, C2–C4; formed O3–H5
reaction energy: 2.26 ± 0.03 eV


reactant: N/C(=C/C#[CH:1])[OH:2]
product: NC(C=C=[CH2:1])=[O:2]
bonds: broken O2–H3; formed C1–H3
reaction energy: -0.76 ± 0.02 eV

reactant: C#C/C=[C:1](/[NH2:2])[OH:3]
product: C#CC=[C:1]=[NH:2].[OH2:3]
bonds: broken C1–O3, N2–H4; formed O3–H4
reaction energy: 1.32 ± 0.02 eV

reactant: C#C/[CH:1]=C(\O)[NH2:2]
product: C#C[CH2:1]C(O)=[NH:2]
bonds: broken N2–H3; formed C1–H3
reaction energy: -0.17 ± 0.02 eV


reactant: CN1[C@@H](Cl)[C@@H]2C[O:1][C@@:2]1([CH3:3])O2
product: CN1[C@@H](Cl)[C@H](C[OH:1])O[C:2]1=[CH2:3]
bonds: broken O1–C2, C3–H4; formed O1–H4
reaction energy: 0.24 ± 0.03 eV

reactant: CN1[C@@H](Cl)[C@@H]2CO[C@@:1]1([CH3:2])[O:3]2
product: CN1[C@@H](Cl)[C@@H]([OH:3])CO[C:1]1=[CH2:2]
bonds: broken C1–O3, C2–H4; formed O3–H4
reaction energy: 0.27 ± 0.03 eV

reactant: CN1[C@@H](Cl)[C@@H:1]2[CH2:2]O[C@@:3]1(C)[O:4]2
product: CN(C(Cl)[CH:1]=[O:4])[C-:3](C)[O+]=[CH2:2]
bonds: broken C1–C2, C3–O4
reaction energy: 3.16 ± 0.03 eV


reactant: Br/[CH:2]=C1\CC1=[S:1].SC1=C([CH:4]=[CH2:3])C1
product: SC1=C([C@@H:4]2[C@@H:2](Br)C3=C(C3)[S:1][CH2:3]2)C1
bonds: formed S1–C3, C2–C4
reaction energy: -1.24 ± 0.04 eV

reactant: Br/[CH:2]=C1\CC1=[S:1].C(C1=C([SH:4])C1)=[CH2:3]
product: Br[CH:2]1C2=C(C2)[S:1][SH+:4][C-]2C/C2=C\[CH2:3]1
bonds: formed S1–S4, C2–C3
reaction energy: -0.08 ± 0.04 eV

reactant: S=C1C/[C:1]1=[CH:2]\Br.S[C:4]1=C(C=[CH2:3])C1
product: S=C1C[C@@:1]12[C@H:2](Br)[C@:4]1(S)CC1=C[CH2:3]2
bonds: formed C1–C3, C2–C4
reaction energy: -2.37 ± 0.04 eV

reactant: S=C1C/C1=[CH:1]\Br.SC1=C(C=[CH2:2])C1
product: [S-]C1=C([CH:1](Br)[CH2:2]/C=C2\CC2=[SH+])C1
bonds: formed C1–C2
reaction energy: 0.43 ± 0.09 eV


reactant: CS[O:1][CH:2](CCl)[SH:3]
product: CS[OH:1].ClC[CH:2]=[S:3]
bonds: broken O1–C2, S3–H4; formed O1–H4
reaction energy: 0.77 ± 0.02 eV

reactant: CSO[CH:1]([SH:2])[CH2:3][Cl:4]
product: CSO[CH:1]([CH2:3][SH:2])[Cl:4]
bonds: broken C1–S2, C3–Cl4; formed C1–Cl4, S2–C3
reaction energy: -0.13 ± 0.02 eV

reactant: SC(CCl)[O:3][S:2][CH3:1]
product: SC(CCl)[OH:3].[CH2:1]=[S:2]
bonds: broken C1–H4, S2–O3; formed O3–H4
reaction energy: 0.45 ± 0.02 eV

reactant: C[S:1][O:2][CH:3](CCl)[SH:4]
product: C[S:1][SH:4].ClC[CH:3]=[O:2]
bonds: broken S1–O2, C3–S4; formed S1–S4
reaction energy: -0.17 ± 0.02 eV

reactant: CSO[CH:1]([SH:2])[CH2:3]Cl
product: CSO[CH:1]=[S:2].Cl[CH3:3]
bonds: broken C1–C3, S2–H4; formed C3–H4
reaction energy: 0.64 ± 0.02 eV


reactant: C/[C:1](O)=C\[CH2:2][N:3](N)[CH3:4]
product: C[CH:1](O)C=[CH2:2].N[N:3]=[CH2:4]
bonds: broken C2–N3, C4–H5; formed C1–H5
reaction energy: 0.68 ± 0.02 eV

reactant: C/C(=C\[CH2:2][N:3](C)N)[OH:1]
product: CC(C=[CH2:2])=[O:1].C[NH:3]N
bonds: broken O1–H4, C2–N3; formed N3–H4
reaction energy: 0.45 ± 0.02 eV

reactant: C/C([OH:1])=[CH:2]\CN(C)N
product: CC(=[O:1])[CH2:2]CN(C)N
bonds: broken O1–H3; formed C2–H3
reaction energy: -0.50 ± 0.02 eV

reactant: C/C(O)=C\[CH2:1][N:2](C)[NH2:3]
product: C/C(O)=C\[CH:1]=[N:2]\C.[NH3:3]
bonds: broken C1–H4, N2–N3; formed N3–H4
reaction energy: -0.74 ± 0.02 eV

reactant: C/C(O)=C\C[N:1]([CH3:2])[NH2:3]
product: C/C(O)=C\C[N:1]=[CH2:2].[NH3:3]
bonds: broken N1–N3, C2–H4; formed N3–H4
reaction energy: -0.32 ± 0.02 eV

reactant: CN(N)C/[CH:3]=[C:1](\C)[OH:2]
product: CN(N)C[C:3]#[C:1]C.[OH2:2]
bonds: broken C1–O2, C3–H4; formed O2–H4
reaction energy: 1.25 ± 0.02 eV